Lowest calculated barriers found (gas phase, electronic energies; reactants and products apart; closed-shell steps only; from a machine-learned potential)

C#CCCNC.C#CNCCO

| product | reaction energy (kcal/mol) | barrier (kcal/mol) | kind |
|---|---|---|---|
| C#CNCCO/C=C/CCNC | -29 ± 1 | 55 ± 1 | addition |

CN[C@]1(N)C[C@@]12OCCP2

| product | reaction energy (kcal/mol) | barrier (kcal/mol) | kind |
|---|---|---|---|
| CNC(=N)C1(C)OCCP1 | -26 ± 1 | 37 ± 1 |  |
| C/N=C1\CC12OCCP2.N | 25 ± 1 | 62 ± 1 | loss of ammonia |
| CNC(C)(N)C1=PCCO1 | -17 ± 1 | 68 ± 1 |  |
| C=CP[C@@]1(O)C[C@@]1(N)NC | 10 ± 1 | 79 ± 1 |  |
| CNC1(N)C=C1PCCO | 31 ± 1 | 84 ± 1 |  |

CC1=NOCCCC1F

| product | reaction energy (kcal/mol) | barrier (kcal/mol) | kind |
|---|---|---|---|
| C=CC[C@H](F)[C@@H](C)N=O | 23 ± 1 | 63 ± 1 |  |
| C=CC[C@H](F)[C@H](C)N=O | 23 ± 1 | 68 ± 1 |  |
| C=CCON/C(C)=C/F | 32 ± 1 | 73 ± 1 |  |
| C=CCC(F)/C(C)=N\O | 5 ± 1 | 77 ± 1 |  |
| CCC/C(F)=C(/C)N=O | 13 ± 1 | 78 ± 2 |  |

CCC(NC)N(C)CO

| product | reaction energy (kcal/mol) | barrier (kcal/mol) | kind |
|---|---|---|---|
| C=O.CCC(NC)NC | 19 ± 1 | 40 ± 1 | loss of formaldehyde |
| C=N.CC[CH-][NH+](C)CO | 81 ± 1 | 86 ± 1 |  |
| C=NC(CC)NC.CO | 20 ± 1 | 96 ± 1 | loss of methanol |

CC1(Cl)CNOC1

| product | reaction energy (kcal/mol) | barrier (kcal/mol) | kind |
|---|---|---|---|
| C=C1CNOC1.Cl | 22 ± 1 | 51 ± 1 | loss of hydrogen chloride |
| CC1=CONC1.Cl | 17 ± 1 | 53 ± 1 | loss of hydrogen chloride |
| CC1=CNOC1.Cl | 19 ± 1 | 59 ± 1 | loss of hydrogen chloride |
| C[C@H]1CON[C@H]1Cl | 0 ± 1 | 64 ± 1 |  |
| ClCC1CNOC1 | 2 ± 1 | 77 ± 1 |  |

CCC(C)(S)O/C(F)=N/C

| product | reaction energy (kcal/mol) | barrier (kcal/mol) | kind |
|---|---|---|---|
| CCC(C)=S.CNC(=O)F | -9 ± 1 | 13 ± 1 |  |
| C/C=C(/C)S.CNC(=O)F | -7 ± 1 | 35 ± 1 |  |
| C=C(S)CC.CNC(=O)F | -4 ± 1 | 36 ± 1 |  |

C=CSC(N)O.CCC1=C(C)NO1

| product | reaction energy (kcal/mol) | barrier (kcal/mol) | kind |
|---|---|---|---|
| C=CS.CCC1ON=C1C.NC=O | -14 ± 1 | 29 ± 1 |  |
| C/C=C1/ON[C@]1(C)CCS[C@@H](N)O | -29 ± 1 | 35 ± 1 | addition |
| C=C1NO[C@]1(CC)CCS[C@@H](N)O | -26 ± 1 | 35 ± 1 | addition |

[BH3-]/[O+]=C\C=C\[N+](=O)[O-]

| product | reaction energy (kcal/mol) | barrier (kcal/mol) | kind |
|---|---|---|---|
| BO/C=C/C=[N+](/[O-])O | -38 ± 1 | 40 ± 1 |  |
| [BH3-]/[O+]=C\C=C=[N+]([O-])O | 35 ± 1 | 59 ± 1 | [1,3] hydrogen shift |